Addition: 6 computed examples (electronic energies, gas phase; relative to separate molecules; closed-shell steps only; machine-learned potential, ±0.6 kcal/mol)

barrier, reaction energy in kcal/mol
C#N.NC=C=O → [C-]#[N+]/C(O)=C/N: 63.2, -7.8
C1=CCC=C1.N#CCC=C=O → N#CCCC(=O)C1C=CC=C1: 29.0, -32.2
Cl.N#CCC=C=O → N#CC/C=C(\O)Cl: 39.8, -11.7
BO.COCC=C=O → COCC(BO)C=O: 17.6, -35.8
CP(C)C=C=O.c1ccoc1 → CP(C)C(=C=O)C1C=CCO1: 52.5, -3.5
CBC.CC(=O)OC=C=O → CB(C)O/C=C/OC(C)=O: 9.9, -62.2